Computed activation energies (gas phase, no zero-point energy)

reaction, barrier (kcal/mol)
CC1=C(O)OCCS1>>C=C.CC(=S)C(=O)O  36.9 ± 0.6
CC1=C(O)OCCS1>>CC(=C=O)SCCO  48.5 ± 0.6
CC1=C(O)OCCS1>>C=COC(O)C(C)=S  79.5 ± 0.6
C[C@@H](S)[C@H](Br)[C@@](C)(O)F>>CC(=O)[C@@H](Br)[C@@H](C)S.F  42.4 ± 0.6
C[C@@H](S)[C@H](Br)[C@@](C)(O)F>>C/C(O)=C(/Br)C(C)S.F  49.3 ± 0.6
C[C@@H](S)[C@H](Br)[C@@](C)(O)F>>C=C(O)[C@@H](Br)[C@@H](C)S.F  52.3 ± 0.6
C[C@@H](S)[C@H](Br)[C@@](C)(O)F>>Br.C[C@@H](S)[C@@H](C)C(=O)F  62.5 ± 0.7
C[C@@H](S)[C@H](Br)[C@@](C)(O)F>>C=C[C@H](Br)[C@@](C)(O)F.S  71.7 ± 2.1
C[C@@H](S)[C@H](Br)[C@@](C)(O)F>>C=C(F)[C@@H](Br)[C@@H](C)S.O  79.4 ± 0.6